Calculated reactions (gas phase, no zero-point energy; relative to separate molecules; closed-shell steps only; from a machine-learned potential, ±3 kJ/mol)

reactant: COC(=O)CN=[N+:1]=[N-:2].[SH2:3]
product: COC(=O)C/N=[N+:1](/[NH-:2])[SH:3]
bonds: broken S3-H4; formed N1-S3, N2-H4
barrier: 210 kJ/mol

reactant: C[C@H](O)[C@H](N)[C@H:2]([O:1]C)[OH:3]
product: C[C@H](O)[C@H](N)[CH:2]=[O:3].C[OH:1]
bonds: broken O1-C2, O3-H4; formed O1-H4
barrier: 196 kJ/mol

reactant: C[C@H](O)[C@H:3](N)[C@@H:2](O)[O:1]C
product: CC(O)/[C:3](N)=[CH:2]/O.C[OH:1]
bonds: broken O1-C2, C3-H4; formed O1-H4
barrier: 287 kJ/mol

reactant: CO[C@H](O)[C@@H](N)[C@H:1]([CH3:2])[OH:3]
product: CO[C@H](O)[C@@H](N)[CH:1]=[CH2:2].[OH2:3]
bonds: broken C1-O3, C2-H4; formed O3-H4
barrier: 310 kJ/mol

reactant: CO[C@H](O)[C@@H](N)[C@H:1]([CH3:2])[OH:3]
product: CO[C@H](O)[C@@H](N)[CH:1]=[O:3].[CH4:2]
bonds: broken C1-C2, O3-H4; formed C2-H4
barrier: 374 kJ/mol

reactant: CO[C@H](O)[C@@H:1](N)[C@H:2](C)[OH:3]
product: COC(O)[CH2:1]N.C[CH:2]=[O:3]
bonds: broken C1-C2, O3-H4; formed C1-H4
barrier: 402 kJ/mol

reactant: C[SH:1].c1c[cH:3]o[cH:2]1
product: C[S:1][CH:3]1C=C[CH2:2]O1
bonds: broken S1-H4; formed S1-C3, H4-C2
barrier: 162 kJ/mol

reactant: C[SH:1].c1c[cH:2][cH:3]o1
product: C[S:1][CH:2]1C=CO[CH2:3]1
bonds: broken S1-H4; formed S1-C2, H4-C3
barrier: 192 kJ/mol

reactant: C[SH:3].c1c[cH:1][cH:2]o1
product: C[S:3][CH:2]1OC=C[CH2:1]1
bonds: broken S3-H4; formed C1-H4, C2-S3
barrier: 209 kJ/mol

reactant: S[CH3:3].c1c[cH:2]o[cH:1]1
product: S[CH2:3][CH:2]1C=C[CH2:1]O1
bonds: broken C3-H4; formed C1-H4, C2-C3
barrier: 272 kJ/mol

reactant: C=C[C@@:1]([C@@H](O)OC)([NH2:2])[O:3]Cl
product: C=C[C:1](C(O)OC)=[NH:2].Cl[OH:3]
bonds: broken C1-O3, N2-H4; formed O3-H4
barrier: 176 kJ/mol

reactant: C=C[C@@:1](N)([O:2]Cl)[C@@H:3](O)OC
product: C=C/[C:1](N)=[C:3](\O)OC.Cl[OH:2]
bonds: broken C1-O2, C3-H4; formed O2-H4
barrier: 177 kJ/mol

reactant: C=C[C@@](N)(OCl)[C@@H:1]([OH:2])[O:3]C
product: C=CC(N)(OCl)[CH:1]=[O:2].C[OH:3]
bonds: broken C1-O3, O2-H4; formed O3-H4
barrier: 195 kJ/mol

reactant: CO[C@@H:3]([C@@:2](N)(C=[CH2:1])OCl)[OH:4]
product: CO[CH:3]=[O:4].N/[C:2](=C\[CH3:1])OCl
bonds: broken C2-C3, O4-H5; formed C1-H5
barrier: 208 kJ/mol

reactant: CO[C@@H]([C@](N)(OCl)[CH:2]=[CH2:1])[OH:3]
product: CO[C@H]1[C@](N)(OCl)[C@@H:2]([CH3:1])[O:3]1
bonds: broken O3-H4; formed C1-H4, C2-O3
barrier: 281 kJ/mol

reactant: CN(CON)[C:1]#[C:2]C(N)[NH2:3]
product: CN(CON)/[CH:1]=[C:2]1\C(N)[NH:3]1
bonds: broken N3-H4; formed C1-H4, C2-N3
barrier: 316 kJ/mol

reactant: C[C:1](CN=[N+]=[N-])=[CH2:2].N[OH:3]
product: C[C:1](CN=[N+]=[N-])([CH3:2])[O:3]N
bonds: broken O3-H4; formed C1-O3, C2-H4
barrier: 200 kJ/mol

reactant: C(=[O:3])[CH:4]1C=[C:5]1[OH:6].CCSC(=[NH:1])[OH:2]
product: C(/[CH:4]=C/[OH:3])=[C:5]=[O:6].CCSC([NH2:1])=[O:2]
bonds: broken O2-H7, C4-C5, O6-H8; formed N1-H8, H7-O3
barrier: -41 kJ/mol

reactant: C(=[O:2])[CH:3]1C=[C:4]1[OH:5].CCSC(O)=[NH:1]
product: C(/[CH:3]=C/[OH:2])=[C:4]=[O:5].CCSC(O)=[NH:1]
bonds: broken N1-H6, C3-C4, O5-H7; formed N1-H7, H6-O2
barrier: -28 kJ/mol

reactant: CCSC(=N)[OH:1].OC1=CC1[CH:3]=[O:2]
product: CCSC(=N)[O:1][C@@H:3]([C@H]1C=C1O)[OH:2]
bonds: broken O1-H4; formed O1-C3, H4-O2
barrier: 95 kJ/mol

reactant: CC1N[C:2](=S)[O:3]1.CCN[PH2:1]
product: CCN[PH:1][O:3]C(C)N[CH:2]=S
bonds: broken P1-H4, C2-O3; formed P1-O3, H4-C2
barrier: 206 kJ/mol